Easiest reactions found, calculated (electronic energies, gas phase; products apart; closed-shell steps only; from a machine-learned potential)

{
  "reactant": "CSC(=O)N(CO)C(C)N",
  "reactions_kcal_mol": [
    {
      "product": "CC=N.CSC(=O)NCO",
      "barrier": 46.5,
      "reaction_energy": 16.6,
      "error": 0.7
    },
    {
      "product": "C=O.CSC(=O)NC(C)N",
      "barrier": 56.0,
      "reaction_energy": 18.6,
      "error": 0.7,
      "type": "loss of formaldehyde"
    },
    {
      "product": "CC1NC(=O)N1CO.CS",
      "barrier": 61.6,
      "reaction_energy": 23.6,
      "error": 0.7,
      "type": "loss of methanethiol"
    },
    {
      "product": "C=CN(CO)C(=O)SC.N",
      "barrier": 72.3,
      "reaction_energy": 18.2,
      "error": 0.7,
      "type": "loss of ammonia"
    },
    {
      "product": "C=S.CC(N)N(C=O)CO",
      "barrier": 108.4,
      "reaction_energy": 33.4,
      "error": 0.7
    }
  ]
}

---

{
  "reactant": "CC(C)OC(C)(O)C(Cl)=C=S",
  "reactions_kcal_mol": [
    {
      "product": "CC(=O)OC(C)C.SC#CCl",
      "barrier": 30.4,
      "reaction_energy": 14.8,
      "error": 0.8
    },
    {
      "product": "CC(=O)C(Cl)=C=S.CC(C)O",
      "barrier": 41.7,
      "reaction_energy": 7.0,
      "error": 0.8
    },
    {
      "product": "C=C(O)OC(C)C.SC#CCl",
      "barrier": 51.3,
      "reaction_energy": 41.5,
      "error": 0.8
    },
    {
      "product": "CC(C)O[C@]1(C)OC(=S)[C@@H]1Cl",
      "barrier": 70.6,
      "reaction_energy": -9.9,
      "error": 0.8
    }
  ]
}

---

{
  "reactant": "CN1[C@H]2[C@@](N)(O)[C@]21C",
  "reactions_kcal_mol": [
    {
      "product": "C[NH+]1C2C(N)([O-])C21C",
      "barrier": 24.6,
      "reaction_energy": 23.6,
      "error": 0.6,
      "type": "[1,4] hydrogen shift"
    }
  ]
}

---

{
  "reactant": "NC1COC=C1C=O",
  "reactions_kcal_mol": [
    {
      "product": "N[C@H]1CO[C@@H]2OC=C21",
      "barrier": 50.0,
      "reaction_energy": 44.7,
      "error": 0.6,
      "type": "ring closure (ring of 4)"
    },
    {
      "product": "CC(N)=C(C=O)C=O",
      "barrier": 57.0,
      "reaction_energy": -17.5,
      "error": 0.6
    },
    {
      "product": "N.O=Cc1ccoc1",
      "barrier": 62.9,
      "reaction_energy": 1.4,
      "error": 0.6,
      "type": "loss of ammonia"
    },
    {
      "product": "O[C@H]1N[C@@H]2COC=C12",
      "barrier": 74.2,
      "reaction_energy": 40.2,
      "error": 2.1
    },
    {
      "product": "O/C=C1\\[C@H]2CO[C@@H]1N2",
      "barrier": 85.4,
      "reaction_energy": 41.6,
      "error": 0.6
    },
    {
      "product": "O=C[C@]12COC[C@H]1N2",
      "barrier": 88.2,
      "reaction_energy": 19.7,
      "error": 0.6
    },
    {
      "product": "CO/C=C(\\C=N)C=O",
      "barrier": 104.6,
      "reaction_energy": 15.2,
      "error": 0.6
    }
  ]
}

---

{
  "reactant": "C[SiH2]C(Cl)ON",
  "reactions_kcal_mol": [
    {
      "product": "C[SiH](Cl)CON",
      "barrier": 35.8,
      "reaction_energy": -34.8,
      "error": 0.4
    },
    {
      "product": "CC(ON)[SiH2]Cl",
      "barrier": 40.8,
      "reaction_energy": -24.7,
      "error": 0.4
    },
    {
      "product": "C[SiH2]OC(N)Cl",
      "barrier": 44.9,
      "reaction_energy": -68.8,
      "error": 0.5
    }
  ]
}

---

{
  "reactant": "C#CC(=S)/C(C)=C\\C",
  "reactions_kcal_mol": [
    {
      "product": "C=C/C(C)=C1/SC1=C",
      "barrier": 52.5,
      "reaction_energy": -4.3,
      "error": 0.6
    },
    {
      "product": "C#C/C(S)=C(/C)C=C",
      "barrier": 56.6,
      "reaction_energy": -2.4,
      "error": 2.1,
      "type": "[1,5] hydrogen shift"
    },
    {
      "product": "C#C[C@H]1S[C@]1(C)C=C",
      "barrier": 62.5,
      "reaction_energy": 2.1,
      "error": 2.1
    }
  ]
}

---

{
  "reactant": "CC(=C=C=O)/C=N\\N",
  "reactions_kcal_mol": [
    {
      "product": "C/C(C#CO)=C/N=N",
      "barrier": 39.6,
      "reaction_energy": 24.0,
      "error": 0.6,
      "type": "[1,7] hydrogen shift"
    }
  ]
}

---

{
  "reactant": "CC[C@]1(O)C(=S)[C@H]2C=C2[C@H]1N",
  "reactions_kcal_mol": [
    {
      "product": "CC/C(O)=C(\\[S-])C1C=C1C=[NH2+]",
      "barrier": 29.1,
      "reaction_energy": 24.6,
      "error": 2.1,
      "type": "ring opening"
    },
    {
      "product": "C/C=C1/C(=S)[C@H]2C=C2[C@H]1N.O",
      "barrier": 72.8,
      "reaction_energy": 12.0,
      "error": 0.8,
      "type": "loss of water"
    }
  ]
}

---

{
  "reactant": "CC#CC1=CCCCN1NC",
  "reactions_kcal_mol": [
    {
      "product": "CC#C[C-]1C2CCCN1[NH+]2C",
      "barrier": 75.5,
      "reaction_energy": 72.0,
      "error": 0.8,
      "type": "ring closure (ring of 4)"
    },
    {
      "product": "CC#CC1=CCC[CH-]N1[NH2+]C",
      "barrier": 75.7,
      "reaction_energy": 70.5,
      "error": 0.8,
      "type": "[1,3] hydrogen shift"
    },
    {
      "product": "CC#C/C=C/CC/C=N/NC",
      "barrier": 96.2,
      "reaction_energy": 8.3,
      "error": 2.2
    }
  ]
}

---

{
  "reactant": "CN(C#COC=O)CO",
  "reactions_kcal_mol": [
    {
      "product": "C=O.CN=C=COC=O",
      "barrier": 31.9,
      "reaction_energy": -1.2,
      "error": 0.6,
      "type": "loss of formaldehyde"
    },
    {
      "product": "C=O.CNC#COC=O",
      "barrier": 49.1,
      "reaction_energy": 20.4,
      "error": 0.6,
      "type": "loss of formaldehyde"
    },
    {
      "product": "CN=C=C(CO)OC=O",
      "barrier": 62.9,
      "reaction_energy": -23.4,
      "error": 0.7,
      "type": "[1,3] shift of a group"
    }
  ]
}

---

{
  "reactant": "CCC(=O)CC(C)[SiH3]",
  "reactions_kcal_mol": [
    {
      "product": "CC[C@H]1C[C@H](C)[SiH2]O1",
      "barrier": 45.5,
      "reaction_energy": -31.1,
      "error": 0.6
    },
    {
      "product": "CC/C(O)=C/C(C)[SiH3]",
      "barrier": 73.4,
      "reaction_energy": 10.2,
      "error": 0.6,
      "type": "[1,3] hydrogen shift"
    },
    {
      "product": "CC(C)[SiH3].CC=C=O",
      "barrier": 85.8,
      "reaction_energy": 29.9,
      "error": 0.6
    },
    {
      "product": "CC.CC([SiH3])C=C=O",
      "barrier": 87.8,
      "reaction_energy": 29.2,
      "error": 0.6,
      "type": "loss of ethane"
    }
  ]
}

---

{
  "reactant": "NOC1COC=NS1",
  "reactions_kcal_mol": [
    {
      "product": "NOC1C[S+]1/N=C\\[O-]",
      "barrier": 54.9,
      "reaction_energy": 25.3,
      "error": 0.6,
      "type": "[1,4] shift of a group"
    },
    {
      "product": "[NH3+]O[C-]1COC=NS1",
      "barrier": 59.4,
      "reaction_energy": 57.4,
      "error": 0.6,
      "type": "[1,3] hydrogen shift"
    },
    {
      "product": "C1O[C@H]2NO[C@@H]1SN2",
      "barrier": 62.5,
      "reaction_energy": 5.1,
      "error": 0.6
    },
    {
      "product": "NO/C=C/O/C=N\\S",
      "barrier": 70.6,
      "reaction_energy": 24.0,
      "error": 2.1
    },
    {
      "product": "C=C(ON)SNC=O",
      "barrier": 85.2,
      "reaction_energy": -0.8,
      "error": 0.6
    },
    {
      "product": "C=NSC(C=O)ON",
      "barrier": 85.6,
      "reaction_energy": 15.9,
      "error": 0.6
    }
  ]
}